Computed barriers and reaction energies (gas phase, electronic energies; reactants and products apart; from a machine-learned potential, ±1.8 kJ/mol)

O=[C:1](CF)[Cl:2].[SH2:3]>>O=[C:1](CF)[SH:3].[ClH:2]
broken C1–Cl2, S3–H4; formed C1–S3, Cl2–H4
ΔE -17 kJ/mol; activation energy 121 kJ/mol

FC[C:1](Cl)=[O:2].[SH2:3]>>FC[C:1](Cl)([OH:2])[SH:3]
broken S3–H4; formed C1–S3, O2–H4
ΔE -24 kJ/mol; activation energy 176 kJ/mol